Calculated relative energies of isomers, kcal/mol (electronic energies, gas phase; best shapes found; ±0.6 kcal/mol)

isomer,energy
C=C1OCC1C1=COPC1,0.0
C=C1OCC1/C(C=O)=C/P,19.2
C=C1OCC1/C(C=P)=C/O,22.5
C[C@@]12OC[C@@H]1[C@@]2(C=O)C=P,32.8
C#COC/C=C(/C=O)CP,44.1
C#COC/C=C(\C=O)CP,46.6

isomer,energy
C[C@@H]1C(=O)PN[C@H]1Cl,0.0
C[C@@H]1C(O)=PN[C@H]1Cl,5.9
CCC(Cl)NP=C=O,12.5

isomer,energy
C=CCN(C)B(Cl)CCC,0.0
CCCB1C(Cl)CCN1C,6.2
C=CC(Cl)B(CCC)NC,21.0
CCC[B-]1(Cl)C2CC[N+]21C,29.0

isomer,energy
C=C(C)/C=C(\CC)OC,0.0
COC1(C=C(C)C)CC1,11.5
COC1C(C)(C)C12CC2,26.1

isomer,energy
C=C=C(CBr)CBr,0.0
BrCC#CCCBr,2.4
C=C=C(Br)CCBr,2.8

isomer,energy
CCC1=C(C)COC1(C)Cl,0.0
CC[C@@]1(CC(=O)Cl)C[C@H]1C,6.5
CC[C@@]12C[C@]1(Cl)OC[C@H]2C,20.6

isomer,energy
C[C@@H]1NC=NO[C@@H]1N,0.0
C/C(=C/N)N/C=N\O,13.0
CC(C=N)N/C=N\O,14.2
CC(C=N)NCN=O,33.0

isomer,energy
C=C(Cl)B(C)Cl,0.0
CBC=C(Cl)Cl,40.1
CB1CC1(Cl)Cl,54.8

isomer,energy
CCC(ON)C(=N)CS,0.0
CCC(ON)/C(N)=C\S,0.9
CC[C@@H](ON)[C@]1(N)CS1,2.9
CC[C@@H]1ONN[C@@H]1CS,9.3

isomer,energy
C/N=C(C)/C(C)=C\S,0.0
C/N=C(C)\C(C)=C\S,2.1
C[C@@H]1[C@H]2S[C@@]2(C)N1C,10.0
CN1[C@]2(C)[C@@H](S)[C@]12C,44.6